Lowest calculated barriers found (gas phase, electronic energies; reactants and products apart; closed-shell steps only; from a machine-learned potential)

Reactions of C=C(C)CC(=O)/C=C\C1CCC1

| product | barrier (kcal/mol) | reaction energy (kcal/mol) | kind |
|---|---|---|---|
| C=C1CC(=O)C(CC2CCC2)C1 | 49.8 ± 2.1 | -15.3 ± 0.5 |  |

---

Reactions of C=C(F)/N=C/F.O=C1[SiH2]C1F

| product | barrier (kcal/mol) | reaction energy (kcal/mol) | kind |
|---|---|---|---|
| O=C1[C@@H](F)[Si@H]1C/C(F)=N/CF | 31.8 ± 0.8 | -31.9 ± 0.8 | addition |

---

Reactions of C=CC(=O)CS(C)=O

| product | barrier (kcal/mol) | reaction energy (kcal/mol) | kind |
|---|---|---|---|
| C=C/C([O-])=C\[S+](C)O | 45.5 ± 0.6 | +19.6 ± 0.6 | [1,3] hydrogen shift |
| C=CC(=O)O[S+]([CH2-])C | 47.2 ± 0.6 | +15.5 ± 0.6 | [1,3] shift of a group |
| [CH2-][S+](C)OCC=C=O | 51.6 ± 0.6 | +41.0 ± 0.6 | [3,3] sigmatropic shift |
| C=CC(=O)C[S+]([CH2-])O | 52.2 ± 0.6 | +30.4 ± 0.6 | [1,3] hydrogen shift |
| C=CC1(O)C[S+]([CH2-])O1 | 59.9 ± 0.6 | +31.6 ± 0.6 |  |
| [CH2-][S+]1CC(=O)CCO1 | 60.4 ± 0.6 | +17.2 ± 0.6 |  |
| [CH2-][S+]1CC(=O)C(C)O1 | 74.7 ± 0.6 | +16.6 ± 0.6 |  |
| C=C=C=O.[CH2-][S+](C)O | 76.4 ± 0.6 | +72.5 ± 0.6 |  |
| C[S+]1C=C([O-])CCO1 | 87.8 ± 0.6 | +15.9 ± 0.6 |  |

---

Reactions of CC#CCC(O)(C#N)OC

| product | barrier (kcal/mol) | reaction energy (kcal/mol) | kind |
|---|---|---|---|
| CC#CCC(=O)C#N.CO | 45.8 ± 0.7 | +16.3 ± 0.7 | loss of methanol |
| CC#CCC(=O)OC.[C-]#[NH+] | 47.1 ± 0.7 | +15.6 ± 0.7 |  |
| C=O.CC#CCC(O)=C=N | 68.3 ± 0.7 | +46.1 ± 0.7 | loss of formaldehyde |
| CC#C/C=C(/C#N)OC.O | 73.0 ± 0.7 | +14.2 ± 0.7 | loss of water |
| CC#CC.COC(=O)C#N | 85.7 ± 0.7 | +3.7 ± 0.7 |  |
| COC1(O)C=C=C(C)N=C1 | 95.4 ± 0.7 | +32.7 ± 0.7 |  |

---

Reactions of CC(=O)O/C=C/C(=O)COC(C)=O

| product | barrier (kcal/mol) | reaction energy (kcal/mol) | kind |
|---|---|---|---|
| C=C=O.CC(=O)O/C=C/C(=O)CO | 80.8 ± 0.5 | +39.1 ± 0.5 | loss of ketene |
| C#CC(=O)COC(C)=O.CC(=O)O | 87.0 ± 0.5 | +33.2 ± 0.5 | loss of acetic acid |

---

Reactions of C=CC(=O)CCF.C=COC

| product | barrier (kcal/mol) | reaction energy (kcal/mol) | kind |
|---|---|---|---|
| C=C/C(=C\CF)OC(C)OC | 37.5 ± 0.8 | -9.1 ± 0.8 | addition |
| C=C/C(=C\CF)OCCOC | 52.5 ± 0.8 | -0.2 ± 0.8 | addition |
| C=COCC/C=C(\O)CCF | 54.0 ± 0.8 | -15.2 ± 0.8 | addition |
| C=C(OC)O/C(=C\C)CCF | 56.1 ± 0.8 | -9.5 ± 0.8 | addition |
| C=CC(CC=O)(CCF)OC | 71.8 ± 0.8 | -13.5 ± 0.8 |  |

---

Reactions of C#[N+][O-].C=CC(=O)CCF

| product | barrier (kcal/mol) | reaction energy (kcal/mol) | kind |
|---|---|---|---|
| C=CC1(CCF)OC=NO1 | 15.6 ± 0.7 | -31.6 ± 0.7 | [3+2] cycloaddition |

---

Reactions of O=C(/C=C\CCO)CC(F)F

| product | barrier (kcal/mol) | reaction energy (kcal/mol) | kind |
|---|---|---|---|
| OC/C=C\C=C(/O)CC(F)F | 35.0 ± 0.8 | +7.5 ± 0.8 | [1,5] hydrogen shift |
| C=CCC(=O)CC(F)F.C=O | 44.3 ± 0.8 | +20.9 ± 0.8 | loss of formaldehyde |
| O=C(CC(F)F)CC1CCO1 | 60.6 ± 0.8 | +7.7 ± 0.8 |  |
| O/C(=C\[C@@H]1C[C@H]1O)CC(F)F | 62.6 ± 0.8 | +15.1 ± 0.8 |  |
| OCC/C=C\C(O)=C/C(F)F | 63.9 ± 0.8 | +11.6 ± 0.8 | [1,3] hydrogen shift |
| OCCC=C=C(O)CC(F)F | 72.4 ± 0.8 | +23.7 ± 0.8 | [1,3] hydrogen shift |
| O=C(CC(F)F)C1CCCO1 | 76.1 ± 0.8 | -9.2 ± 0.8 |  |
| C/C=C\C(=O)CC(F)F.C=O | 94.2 ± 0.8 | +18.2 ± 0.8 | loss of formaldehyde |